Computed reactions and their energies (gas phase, electronic energies; products apart; closed-shell steps only; ±0.6 kcal/mol)

# C#CCON(C)C=O

| product | reaction energy (kcal/mol) |
|---|---|
| C#CC=O.C/N=C/O | -17.1 |
| CN1OC=C=CC1O | +23.0 |
| C#CCO.C=NC=O | -9.1 |
| C#CCOC(=O)NC | -53.8 |